Calculated reaction path (gas phase, electronic energies; ±2 kJ/mol)

O=C=C(F)P1CC1 → O=C1CCP=C1F ([1,3] shift of a group)

Start (Å)
O -1.742 2.334 -0.277
C -1.458 1.402 0.362
C -1.088 0.310 1.008
F -1.245 0.264 2.360
P -0.535 -1.186 0.155
C 0.501 -0.382 -1.157
C 1.283 -0.820 0.035
H 0.380 0.678 -1.329
H 0.591 -0.969 -2.060
H 1.664 -0.057 0.697
H 1.908 -1.695 -0.073

Saddle point (Å), 146 kJ/mol above the start
O -1.599 1.809 -0.665
C -1.136 0.954 0.012
C -1.118 0.127 1.081
F -1.748 0.342 2.250
P -0.397 -1.375 0.539
C 0.445 0.047 -0.913
C 1.253 -0.819 0.012
H 0.743 1.083 -1.018
H 0.160 -0.396 -1.858
H 1.836 -0.280 0.748
H 1.819 -1.614 -0.467

Product (Å), -145 kJ/mol from the start
O -1.452 1.823 -0.324
C -0.805 0.834 -0.075
C -1.195 -0.173 0.942
F -2.341 0.040 1.573
P -0.171 -1.479 1.194
C 0.489 0.421 -0.741
C 1.046 -0.830 -0.056
H 1.182 1.260 -0.711
H 0.267 0.231 -1.791
H 1.974 -0.623 0.476
H 1.265 -1.627 -0.766

Bond lengths, start to saddle to product (Å; atoms in order): P5-C6 1.86, 2.20, 2.79; C2-C6 3.05, 2.04, 1.51